Calculated reactions (gas phase, electronic energies; from a machine-learned potential, ±0.6 kcal/mol)

NCC(CC#[CH:2])C(=O)[O-:1] → NCC1C[C-]=[CH:2][O:1]C1=O (ring closure (ring of 6)): formed O1-C2; Ea = 29.5 kcal/mol

NCC(CC#[CH:2])C(=O)[O-:1] → NCC(CC#[C-:2])C(=O)[OH:1] ([1,6] hydrogen shift): broken C2-H3; formed O1-H3; Ea = 39.4 kcal/mol

C#CC[CH:1](CN)C(=O)[O-:2] → C#CC/[C:1](CN)=C(\[O-])[OH:2] ([1,3] hydrogen shift): broken C1-H3; formed O2-H3; Ea = 55.7 kcal/mol